Lowest calculated barriers found (gas phase, no zero-point energy; products apart; closed-shell steps only; from a machine-learned potential)

reactant: CNC(O)(NC)C(=S)OC
product: CN.CNC(=O)C(=S)OC
barrier: 41.0 ± 0.7 kcal/mol
reaction energy: -3.6 ± 0.7 kcal/mol

reactant: CNC(O)(NC)C(=S)OC
product: CNC(=O)NC.CO.[C-]#[S+]
barrier: 46.0 ± 0.7 kcal/mol
reaction energy: +34.1 ± 0.7 kcal/mol

reactant: CNC(O)(NC)C(=S)OC
product: C/N=C(\NC)C(=S)OC.O
barrier: 49.4 ± 0.7 kcal/mol
reaction energy: +7.8 ± 0.7 kcal/mol

reactant: CNC(O)(NC)C(=S)OC
product: C/N=C(\O)NC.COC=S
barrier: 51.0 ± 0.7 kcal/mol
reaction energy: +7.4 ± 0.7 kcal/mol

reactant: C/C=C1\[C]NN1C
product: C/C=C(\C#[NH+])[N-]C
barrier: 21.9 ± 0.6 kcal/mol
reaction energy: -14.5 ± 2.1 kcal/mol

reactant: C/C=C1\[C]NN1C
product: C/C=C1\C=NN1C
barrier: 37.6 ± 0.5 kcal/mol
reaction energy: -38.0 ± 0.5 kcal/mol

reactant: C/C=C1\[C]NN1C
product: C=CC1=CNN1C
barrier: 46.3 ± 0.5 kcal/mol
reaction energy: -31.3 ± 0.5 kcal/mol

reactant: C[C@H](F)[C@@H]1POCC=C1NO
product: C=CC1POCC=C1NO.F
barrier: 55.4 ± 0.8 kcal/mol
reaction energy: +16.1 ± 0.8 kcal/mol

reactant: C[C@H](F)[C@@H]1POCC=C1NO
product: C[C@H](F)[C@@H]1POCC/C1=N/O
barrier: 63.7 ± 0.8 kcal/mol
reaction energy: -9.7 ± 0.8 kcal/mol

reactant: C[C@H](F)[C@@H]1POCC=C1NO
product: C[C@H](F)[C@H](P)/C(=C\C=O)NO
barrier: 72.0 ± 0.8 kcal/mol
reaction energy: +14.8 ± 0.8 kcal/mol